Isomers, calculated energies in kJ/mol (electronic energies, gas phase; best shapes found; from a machine-learned potential, ±3 kJ/mol)

CC1(C)C[SiH2][SiH]1Br < C[Si@H](Br)[C@]1(C)C[SiH2]1 < C=C(C)C[SiH2][SiH2]Br < CC(C)C/[SiH]=[SiH]/Br
0, 6, 24, 108

CP(C)/C=C/CCl ≈ CP(C)C/C=C/Cl < CP(C)[C@H]1C[C@@H]1Cl < C=P(C)=CCCCl
0, 0, 27, 142

CC(Br)C(=O)CC(=O)F < CC(Br)C(=O)C(=O)CF < C[C@H](Br)C(=O)[C@H](F)C=O < C[C@H](Br)C(=O)[C@H]1O[C@H]1F < C/C(Br)=C(\O)[C@H]1O[C@H]1F < C[C@H](Br)/C(O)=C1\O[C@H]1F
0, 93, 101, 156, 189, 243

CC[C@H]1CNC[C@]1(Cl)CC < C/C=C/C(Cl)(CC)CNC < CC[C@H]1CC[C@]1(Cl)CNC
0, 67, 86